Calculated reaction energies (gas phase, electronic energies; reactants and products apart; closed-shell steps only)

product, reaction energy (kcal/mol)

# CCCC(C)(O)CCBr
C=C(CCC)CCBr.O	+15.2 ± 0.6  (loss of water)
C.CCCC(=O)CCBr	+6.8 ± 0.6  (loss of methane)
CCBr.CCCC(C)=O	+8.6 ± 0.6
C=C.CC(C)(O)CCBr	+24.7 ± 0.6  (loss of ethylene)
C/C(O)=C\CBr.CCC	+19.3 ± 0.6

# CC[C@@H]1CN([C@@H](C)Cl)N1C
C=CN1CC(CC)N1C.Cl	+22.7 ± 0.7  (loss of hydrogen chloride)
C=NC(C)Cl.CC/C=N/C	-4.3 ± 0.7  (retro-[2+2] cycloaddition)
C=NC(C)Cl.CC/C=N\C	-0.4 ± 0.7  (retro-[2+2] cycloaddition)
C=N[C@H](CC)CN[C@@H](C)Cl	-24.4 ± 0.7

# C[Si](C)(C)CO/C=C/Br
Br.C#COC[Si](C)(C)C	+40.4 ± 0.7  (loss of hydrogen bromide)
C[Si]1(C)COC(CBr)C1	-15.0 ± 0.6

# CCC(C)(C)/C(C)=N/N
C.CCC(C)(C)C#[N+][NH-]	+42.5 ± 0.6  (loss of methane)

# C#CCCP.CC(=O)c1nnc[nH]1
CC(O)(C=C=CCP)c1nnc[nH]1	-12.1 ± 0.9  (addition)

# C=COCCC(=O)O
C=CC(=O)O.CC=O	+6.8 ± 0.3  (loss of acetaldehyde)
O=C1CCOC(O)C1	-3.3 ± 0.3
O=C1CCOCCO1	+0.5 ± 0.3
OC1=CCOCCO1	+21.6 ± 0.3
C=C.O=CCC(=O)O	+12.2 ± 0.4  (loss of ethylene)
C=COCC.O=C=O	-5.7 ± 0.3  (loss of carbon dioxide)
C=COCC=C=O.O	+38.4 ± 0.3  (loss of water)

# ClC1CNCS1
C=NCC=S.Cl	+34.4 ± 0.4  (loss of hydrogen chloride)
C=NCC(S)Cl	+16.8 ± 0.4
ClCC1NCS1	+19.2 ± 0.4
SCN/C=C\Cl	+14.6 ± 0.4
C=NCSCCl	+19.1 ± 0.4

# CC(O)SCCNN
CC=O.NNCCS	+15.2 ± 0.6  (loss of acetaldehyde)
CC(O)SCC=N.N	-12.1 ± 0.6  (loss of ammonia)
C[CH-][S+](O)CCNN	+44.5 ± 0.6  ([1,2] shift of a group)